Computed activation energies (gas phase, electronic energies; relative to separate molecules; closed-shell steps only)

product, barrier (eV)

NCC(=S)Cl.OCCC(=S)Br
NCC(Cl)SS/C(Br)=C/CO	0.86 ± 0.03  (addition)
OCCC(Br)SNCC(=S)Cl	2.03 ± 0.03  (addition)


CCC1(S)NCCNO1
CCC1([S-])[NH2+]CCNO1	1.33 ± 0.03  ([1,3] hydrogen shift)
CC/C(S)=N/CC[NH2+][O-]	1.92 ± 0.03
CC[C@]1(S)NC[C@@H](N)O1	3.25 ± 0.03


C=C/C=C1/C=CC=[O+]1
C=Cc1cccc[o+]1	3.02 ± 0.01
C#C/C=C\C=[O+]\C=C	5.59 ± 0.09


ClC1OS1.N/N=C1/O[SiH2]1
[O-]C1=N[NH2+]SC(Cl)O[SiH2]1	-0.03 ± 0.03
N/N=C1/O[SiH]1O.S=CCl	0.78 ± 0.09


C=N/C(=C\CS)C(C)C
CC(C)C1=NCSCC1	1.93 ± 0.03


CCN1C[C@H](C)[C@H]1C
C/C=N/CC(C)CC	2.71 ± 0.09
C/C=N/CC.C=CC	2.80 ± 0.09  (retro-[2+2] cycloaddition)


C=C1COCC(=N)O1
C=C(O)COCC#N	2.53 ± 0.02
N=C1COCC(=O)C1	2.79 ± 0.02  ([1,3] shift of a group)
C=C(C)OC(=N)C=O	2.88 ± 0.02
CC(=O)COC=C=N	3.18 ± 0.02
C#CCOCC(=N)O	3.56 ± 0.02


C#C/C(C)=C\N=C/C=C
C=CC1C=C=C(C)C=N1	1.45 ± 0.03  (ring closure (ring of 6))
C#CC(C)/C=N\C=C=C	2.18 ± 0.03  ([1,5] hydrogen shift)
C=C1C=C=C(C)CN=C1	2.74 ± 0.03


C[SiH](C)C#COCO
C=O.C[SiH](C)C=C=O	0.97 ± 0.02  (loss of formaldehyde)
C[SiH](C)C(=C=O)CO	1.90 ± 0.02  ([1,3] shift of a group)
C=O.C[SiH](C)C#CO	2.00 ± 0.02  (loss of formaldehyde)


C/C(Br)=C(\S)OC=O
CC(Br)=C=S.O=CO	1.27 ± 0.02  (loss of formic acid)
CC(Br)(C=O)C(=O)S	2.03 ± 0.02  ([1,3] shift of a group)
CC(Br)C(=S)OC=O	2.15 ± 0.02
CC(Br)=C=O.O=CS	2.22 ± 0.03
C=C(Br)C(=S)OC=O.[H][H]	2.51 ± 0.02  (loss of hydrogen)


C=NC[SiH2]N.O=C1C=C(Cl)C1
N[SiH2]/C=N/C[C@H]1C(=O)C[C@@H]1Cl	1.34 ± 0.03  (addition)
N[SiH2]/C=N/CC1(Cl)CC(=O)C1	1.41 ± 0.03  (addition)
C=NC[Si@H](N)[C@@H]1C(=O)C[C@H]1Cl	1.54 ± 0.03  (addition)
C=NC[Si@H](N)OC1=C[C@H](Cl)C1	2.06 ± 0.04  (addition)


C#CCOC(=C)C=C
C=C=CCC(=O)C=C	1.35 ± 0.01  ([3,3] sigmatropic shift)
C#CC=C.C#CCO	3.61 ± 0.01